[1,3] hydrogen shift: 10 computed examples (gas phase, electronic energies; closed-shell steps only)

reaction energy in kcal/mol
CC(=N)N(C)C(N)=C=N → CC(=N)N(C)C(=N)C=N: -19.0 ± 0.7
C=C(C)N(O)SC(N)=S → C=C(C)N(O)SC(=N)S: 13.2 ± 0.6
CS/C(O)=C(/C)C(C)C → CSC(=O)C(C)C(C)C: -21.1 ± 0.6
C[C@](Cl)(CN)[C@@](C)(N)NO → C[C@](Cl)(CN)[C@@](C)([NH3+])[N-]O: 48.9 ± 0.8
C=C=C(C)CB(O)NP → C=C/C(C)=C\B(O)NP: -14.9 ± 0.6
COC/C(C)=C/NN → COCC(C)/C=N/N: -9.0 ± 0.6
CC1=NSCCO1 → C=C1NSCCO1: 20.8 ± 0.5
CC1(C)CCOCC1=O → CC1(C)CCOC=C1O: 8.4 ± 0.4
C=C1N=C(CC)S1 → C=C1N/C(=C/C)S1: 5.4 ± 0.5
O=C1CC2=C(CCC2)O1 → Oc1cc2c(o1)CCC2: 14.0 ± 0.4